Lowest calculated barriers found (electronic energies, gas phase; reactants and products apart; closed-shell steps only)

product, barrier, reaction energy (kcal/mol)

COCN(CO)CF
C=O.COCNCF	49.6 ± 0.6	18.9 ± 0.6
C=O.CN(CO)CF	76.3 ± 0.6	13.5 ± 0.6


C/C=C1\CCS1.C=C(O)N(F)Br
CCC1(CC(=O)N(F)Br)CCS1	21.2 ± 0.9	-40.1 ± 0.8
C[C@@H](CC(=O)N(F)Br)[C@H]1CCS1	27.4 ± 0.8	-38.8 ± 0.8


C=C(CN)CS.CCC(C)N=N
CC[C@@H](C)/N=N/[C@](C)(CN)CS	67.7 ± 0.8	-26.0 ± 0.8


C=C(C)CC(=N)OCc1ccc(C)cc1
Cc1ccc(COC2=NC(C)(C)C2)cc1	83.8 ± 1.1	6.5 ± 1.1


NCN(O)CF
NC/N=C/F.O	63.5 ± 0.4	-23.2 ± 0.4
N/C=N/CF.O	65.1 ± 0.4	-33.2 ± 0.4
NC(O)NCF	74.3 ± 0.5	-42.0 ± 0.4
N=CNCF.O	77.2 ± 0.5	-32.5 ± 0.4
NCNC(O)F	85.8 ± 0.4	-40.7 ± 0.4
NCCN(O)F	89.5 ± 0.4	34.3 ± 0.4


CSCOC(=N)CC(=O)O
CSCO/C(N)=C\C(=O)O	57.1 ± 0.7	6.1 ± 0.7
CSCO.N#CCC(=O)O	62.6 ± 0.7	10.7 ± 0.7
CSCOC(C)=N.O=C=O	74.7 ± 0.7	-9.7 ± 0.7
CC(=O)O.CSCOC#N	104.4 ± 0.7	22.8 ± 0.7